Isomers by computed energy, kcal/mol (electronic energies, gas phase; best shapes found; machine-learned potential, ±0.6 kcal/mol)

C=NCC(O)=C=C=O < O=C=C=CC/N=C\O ≈ O=CC#CC/N=C/O < O=C=C1C/C1=N/CO < O=C=C=C1CN1CO
0.0, 3.3, 3.3, 19.3, 28.3

CO/C(=C\Cl)C(C)=O < COC1=C(C)OC1Cl < COC1=COC1(C)Cl
0.0, 26.1, 26.5

CC/C(N)=C1\CCCO1 < C=C(OCC)/C(N)=C\C < CCC(N)=C=CCCO < CCC(N)C1=[O+][CH-]CC1
0.0, 16.5, 25.4, 50.9

FC1CCOCO1 < O=CCCOCF < FOC1CCOC1
0.0, 9.3, 81.0